Computed reactions, easiest found (gas phase, electronic energies; products apart)

reactant: CC(=O)CCCCC=O
product: CC1=CCCCC(O)O1
reaction energy: 7.1 ± 0.4 kcal/mol
barrier: 38.3 ± 0.4 kcal/mol

reactant: CC(=O)CCCCC=O
product: CC1(O)CCCC=CO1
reaction energy: 7.8 ± 0.4 kcal/mol
barrier: 39.1 ± 0.4 kcal/mol

reactant: CC(=O)CCCCC=O
product: C=C(C)O.C=CCC=O
reaction energy: 37.1 ± 0.4 kcal/mol
barrier: 64.6 ± 0.4 kcal/mol

reactant: CC(=O)CCCCC=O
product: CC(=O)CCC/C=C\O
reaction energy: 5.0 ± 0.4 kcal/mol
barrier: 74.1 ± 2.0 kcal/mol

reactant: CC(=O)CCCCC=O
product: C[C@]1(O)CCC[C@@H]1C=O
reaction energy: -0.4 ± 0.4 kcal/mol
barrier: 80.4 ± 0.4 kcal/mol

reactant: CC(=O)CCCCC=O
product: C=CCCC=O.CC=O
reaction energy: 31.9 ± 0.4 kcal/mol
barrier: 82.9 ± 0.4 kcal/mol

reactant: CC(=O)CCCCC=O
product: C.O=CC1CCCC1=O
reaction energy: 5.7 ± 0.4 kcal/mol
barrier: 90.3 ± 0.4 kcal/mol

reactant: CC(=O)CCCCC=O
product: C.O=C=CCCCC=O
reaction energy: 28.2 ± 0.4 kcal/mol
barrier: 91.1 ± 0.4 kcal/mol

reactant: CC(=O)CCCCC=O
product: C=C=O.CCCCC=O
reaction energy: 29.7 ± 0.4 kcal/mol
barrier: 94.0 ± 0.4 kcal/mol

reactant: CC(=O)CCCCC=O
product: C[C@]1(O)CC[C@H]1CC=O
reaction energy: 14.3 ± 0.4 kcal/mol
barrier: 94.2 ± 0.4 kcal/mol